Lowest calculated barriers found (gas phase, no zero-point energy; products apart; ±3 kJ/mol)

Reactant: C=C(CCN)C(O)/C=C\O
Product: C=C(/C=C/C=O)CCN.O
Barrier: 129 kJ/mol
Reaction energy: +2 kJ/mol

Reactant: C=C(CCN)C(O)/C=C\O
Product: C=CCCN.O=C/C=C/O
Barrier: 241 kJ/mol
Reaction energy: +54 kJ/mol

Reactant: C=C(CCN)C(O)/C=C\O
Product: NCC[C@H]1COC=C[C@H]1O
Barrier: 298 kJ/mol
Reaction energy: -32 kJ/mol

Reactant: C=C(CCN)C(O)/C=C\O
Product: C#CCCN.O/C=C/CO
Barrier: 325 kJ/mol
Reaction energy: +168 kJ/mol